Easiest reactions found, calculated (gas phase, no zero-point energy; relative to separate molecules; products apart, ions in contact; closed-shell steps only)

**Cl.NCCCO**

| product | reaction energy (eV) | barrier (eV) | kind |
|---|---|---|---|
| [Cl-].[NH3+]CCCO | -0.29 ± 0.02 | -0.22 ± 0.02 | hydrogen transfer between molecules |
| C=CC[NH3+].O.[Cl-] | -0.12 ± 0.02 | 2.77 ± 0.02 | loss of chloride |
| C=O.CC[NH3+].[Cl-] | 0.14 ± 0.02 | 3.78 ± 0.02 | loss of chloride |

**C=COC.CC(=O)NCN**

| product | reaction energy (eV) | barrier (eV) | kind |
|---|---|---|---|
| COC(C)NCNC(C)=O | -0.90 ± 0.03 | 2.57 ± 0.03 | addition |
| COCCC(N)NC(C)=O | -1.03 ± 0.03 | 4.10 ± 0.03 | addition |

**OC(=S)C12CN1NN2**

| product | reaction energy (eV) | barrier (eV) | kind |
|---|---|---|---|
| O/C([S-])=C1\CN=[NH+]N1 | -0.66 ± 0.09 | 0.76 ± 0.02 | ring opening |

**C=C(C)C(=O)Cl.CC(=N)C1=NC1**

| product | reaction energy (eV) | barrier (eV) | kind |
|---|---|---|---|
| C=C(CC1(C(C)=N)CN1)C(=O)Cl | -1.22 ± 0.04 | 0.92 ± 0.04 | addition |
| C=C(NC(O)(Cl)C(=C)C)C1=NC1 | -0.06 ± 0.04 | 1.38 ± 0.04 | addition |
| CC(=N)C1=CN1C(C)(C)C(=O)Cl | 0.50 ± 0.04 | 1.84 ± 0.04 | addition |

**C=P.CC#CCN**

| product | reaction energy (eV) | barrier (eV) | kind |
|---|---|---|---|
| C=C=C(CN)PC | -1.28 ± 0.02 | 0.64 ± 0.02 | addition |
| CC(=C=CN)CP | -1.17 ± 0.02 | 0.92 ± 0.02 | addition |

**C=C1CN=N/C1=N/C**

| product | reaction energy (eV) | barrier (eV) | kind |
|---|---|---|---|
| C=NC1=C(C)CN=N1 | -0.34 ± 0.02 | 1.51 ± 0.03 | [1,5] hydrogen shift |
| C=[NH+][C-]1N=NCC1=C | 0.65 ± 0.02 | 2.75 ± 0.02 | [1,2] hydrogen shift |

**O=C/C=C\Br.c1c[nH]cn1**

| product | reaction energy (eV) | barrier (eV) | kind |
|---|---|---|---|
| O=C[C@@H]1[C@H](Br)[C@@H]2C=N[C@H]1N2 | -0.19 ± 0.03 | 1.11 ± 0.03 | [4+2] cycloaddition |
| Br[C@@H]1C=CO[C@H]2N=CN[C@@H]12 | -0.47 ± 0.03 | 1.21 ± 0.03 | [4+2] cycloaddition |
| O=C[C@@H]1[C@H](Br)[C@@H]2N=C[C@H]1N2 | -0.10 ± 0.03 | 1.25 ± 0.03 | [4+2] cycloaddition |
| Br/C=C\[C@@H]1O[C@H]2C=N[C@@H]1N2 | 0.60 ± 0.03 | 1.27 ± 0.03 | [4+2] cycloaddition |
| O/C=C\C(Br)c1ncc[nH]1 | -1.15 ± 0.03 | 1.61 ± 0.03 | addition |
| O=CC[C@@H](Br)[C@@H]1C=NC=N1 | -0.38 ± 0.03 | 2.38 ± 0.03 | addition |

**CCC/C(C)=C(\C)CNS**

| product | reaction energy (eV) | barrier (eV) | kind |
|---|---|---|---|
| CCC[C@@]1(C)SNC[C@@H]1C | -0.83 ± 0.03 | 2.14 ± 0.09 |  |
| C=C.C=C(C)C(C)CNS | 1.10 ± 0.03 | 2.71 ± 0.03 | loss of ethylene |
| CCC[C@@H](C)[C@]1(C)CN1S | 0.42 ± 0.03 | 2.91 ± 0.03 |  |
| C=C(C)C(=C)CNS.CC | 0.89 ± 0.03 | 3.38 ± 0.09 | loss of ethane |